Calculated reactions, lowest barriers found (electronic energies, gas phase; machine-learned potential)

reaction, barrier, reaction energy (eV)
O=C1N=C=C[C@@H]2C[C@H]12 >> N#C[C@@H]1C(=O)[C@H]2C[C@@H]12  0.99 ± 0.02  -1.25 ± 0.02
O=C1N=C=C[C@@H]2C[C@H]12 >> OC1=C2CC2C=C=N1  3.45 ± 0.02  1.76 ± 0.02
C=C1N=C=C(O)C1S >> C=C1N=CC(=O)C1S  0.55 ± 0.09  -3.17 ± 0.09
C=C1N=C=C(O)C1S >> C=C1[N+]#C[C@@H](O)[C@@H]1[S-]  1.20 ± 0.09  -0.07 ± 0.09
C=C1N=C=C(O)C1S >> CC1=N[C][C@@]2(O)S[C@@H]12  1.77 ± 0.09  -0.06 ± 0.09
C=C1N=C=C(O)C1S >> C[C@@]12N=C1C(=O)[C@@H]2S  2.21 ± 0.09  0.06 ± 0.09